Calculated reactions (gas phase, no zero-point energy; closed-shell steps only; machine-learned potential, ±0.6 kcal/mol)

CCCCC(CC)C(=[CH2:1])[NH2:2] → CCCCC(CC)C([CH3:1])=[NH:2] ([1,3] hydrogen shift): broken N2–H3; formed C1–H3; Ea = 62.0 kcal/mol; ΔE -4.7 kcal/mol

C=C([NH2:1])[CH:2](CC)CCCC → C=C([NH3+:1])[C-:2](CC)CCCC ([1,3] hydrogen shift): broken C2–H3; formed N1–H3; Ea = 78.7 kcal/mol; ΔE +63.3 kcal/mol

O=[C:1]1[O:2]C=C(Cl)[CH:3]1[F:4] → O=[C:1](/[CH:3]=C(/Cl)C=[O:2])[F:4] (rearrangement): broken C1–O2, C3–F4; formed C1–F4; Ea = 43.4 kcal/mol; ΔE -0.9 kcal/mol

O=[C:1]1[O:2]C=C(Cl)[CH:3]1F → O=[CH:1]/[C:3](F)=C(/Cl)C=[O:2] (rearrangement): broken C1–O2, C3–H4; formed C1–H4; Ea = 61.2 kcal/mol; ΔE +15.8 kcal/mol

O=[C:1]1[O:2]C=[C:3](Cl)[CH:4]1F → O=[C:1]=[C:4](F)[CH:3](Cl)C=[O:2] (rearrangement): broken C1–O2, C4–H5; formed C3–H5; Ea = 69.4 kcal/mol; ΔE +28.2 kcal/mol

O=[C:1]1[O:2]C=C(Cl)[CH:3]1F → O=[C:1]=[C:3](F)/C(Cl)=C\[OH:2] (rearrangement): broken C1–O2, C3–H4; formed O2–H4; Ea = 78.2 kcal/mol; ΔE +32.8 kcal/mol